Isomers, calculated energies in kcal/mol (gas phase, no zero-point energy; best shapes found; machine-learned potential, ±0.5 kcal/mol)

SC1CC=NNC1  0.0
S=C1CCNNC1  10.1
NN1CCC(=S)C1  11.1
SC1=CCNNC1  12.3
CC(=S)CCN=N  16.9
C=C(S)CCN=N  21.9

---

CC(=S)C(C)CCCl  0.0
CCCC(Cl)C(C)=S  1.6
C[C@H]1C[C@H](Cl)[C@]1(C)S  6.3
C[C@H]1C[C@]1(C)[C@@H](S)Cl  13.0

---

CCC(=O)C(C)(Cl)C=O  0.0
CC/C(O)=C(\Cl)CC=O  8.9
CCC(=O)[C@]1(Cl)C[C@@H]1O  13.8

---

C=C1O[C@H](C)C[C@H]1C  0.0
C=CCC(C)C(C)=O  2.2
C=CCC(C)C(=C)O  14.1
C=C=C(C)CC(C)O  26.8
C[C@H]1O[C@]2(C)[C@H]1[C@H]2C  32.2
CC1=[O+][C-](C)CC1C  45.3

---

C=NC(=C)/N=C/CC  0.0
C=NC1=NC(CC)C1  2.9
C/N=C1/C[C@H]2[C@H](C)N12  14.6

---

SC1CC=NCC1  0.0
C1C[C@H]2C[C@@H](N1)S2  7.9
[C-]#[N+]CCC(C)S  17.0
C/C=N\CCC=S  20.4
CC/N=C\CC=S  22.3